Addition, calculated barrier and reaction energy (gas phase, electronic energies; relative to separate molecules; closed-shell steps only)

barrier, reaction energy in eV
- B.N#CCCl → B/N=C\CCl: 0.02 ± 0.02, -1.94 ± 0.02
- C=P(C)(C)C.ClCBr → CP(C)(C)(C)C(Cl)Br: 0.60 ± 0.02, -0.28 ± 0.03
- CN1OC=C1F.OC1=C(O)NC1 → CN1OC[C@@]1(F)[C@]1(O)CNC1=O: 1.02 ± 0.04, -3.23 ± 0.04
- Br.N#Cc1ccc(CCl)cc1 → N=C(Br)c1ccc(CCl)cc1: 1.31 ± 0.03, -0.25 ± 0.03
- N#CC(O)CCl.NC1=NN1CO → N=C(C(O)CCl)N1C(=N)N1CO: 1.47 ± 0.04, -0.54 ± 0.04
- NC1=C(F)CC1.O=C1OC(=S)S1 → OC1(NC2=C(F)CC2)OC(=S)S1: 1.51 ± 0.04, -0.21 ± 0.04
- CC(=O)CCCl.O → CC(O)(O)CCCl: 1.51 ± 0.02, -0.39 ± 0.02
- C=C/C=C/OC.ClCc1cccs1 → C/C=C/[C@@H](OC)[C@@H]1C=C/C(=C\Cl)S1: 1.59 ± 0.04, -0.27 ± 0.04
- Br.COc1ccc(CCl)cc1 → COC1=CC=C(CCl)CC1Br: 1.73 ± 0.04, 0.33 ± 0.04
- C=P(C)(C)C.COCCCl → CP(C)(C)(C)COCCCl: 1.77 ± 0.03, 0.05 ± 0.03
- Cc1ccc(CCl)cc1.O=P(O)(O)O → CC1=CCC(CCl)(OP(=O)(O)O)C=C1: 1.81 ± 0.04, 0.78 ± 0.04
- C=C1OC(Cl)S1.CC#CSCC → C=C=C(SCC)[C@@]1(C)O[C@@H](Cl)S1: 1.86 ± 0.04, -1.13 ± 0.04
- C=CCCCl.NO → NOCCCCCl: 2.26 ± 0.02, -0.74 ± 0.02
- ClCc1ccncc1.[SiH4] → [SiH3]N1C=CC(CCl)C=C1: 2.27 ± 0.03, -0.58 ± 0.03
- Cl.N#Cc1ccc(CCl)cc1 → N#CC1=CC=C(CCl)CC1Cl: 2.28 ± 0.04, 0.57 ± 0.03
- CC(=O)O.CS(=O)(=O)CCl → C=S(=O)(CCl)OC(C)(O)O: 2.29 ± 0.03, 2.20 ± 0.03
- C=C/C=C/OC.CN(C)CCl → C/C=C\[C@@H](OC)[C@@H](Cl)N(C)C: 2.34 ± 0.03, -0.72 ± 0.03
- Cl.ClCOc1ccccc1 → ClCO[C@@H]1C=CC=C[C@H]1Cl: 2.43 ± 0.03, 0.81 ± 0.03
- C=C/C=C/OC.ClCCl → C=CC(COC)C(Cl)Cl: 2.66 ± 0.09, -0.83 ± 0.03
- BO.ClCOc1ccccc1 → BOC1(OCCl)C=CC=CC1: 2.77 ± 0.04, 0.76 ± 0.03
- CC(=O)CCCl.Oc1ccccc1 → O=C(CCCl)CC1C=CCC=C1O: 3.23 ± 0.10, 0.45 ± 0.04
- C1=CO[SiH2]C1.CCC[SiH3] → C[C@@H](C[SiH3])[C@@H]1CC[SiH2]O1: 3.89 ± 0.03, -1.00 ± 0.03
- C1=CCC=C1.CCCCl → C[C@@H](CCl)[C@@H]1C=CCC1: 3.95 ± 0.03, -0.83 ± 0.03
- C#N.CCCCl → CCC(Cl)C=N: 4.01 ± 0.02, -0.39 ± 0.02
- C=COC.CCl → C[OH+][CH-]CCCl: 4.06 ± 0.02, 2.49 ± 0.02